Addition: 15 computed examples (gas phase, electronic energies; relative to separate molecules; closed-shell steps only; machine-learned potential)

(reaction energy, barrier; kcal/mol)
CO.COCN=C=O → COC/N=C(\O)OC: -10.1 ± 0.6, 42.0 ± 0.6
CC(=O)OCN=C=O.Cl → CC(=O)OC/N=C(/O)Cl: 3.3 ± 0.6, 30.4 ± 0.6
CC(=O)O.O=C=NCBr → CC(=O)OC(=O)NCBr: -16.1 ± 0.6, 7.7 ± 0.6
F.O=C=NCC(=O)O → O=C(O)CNC(=O)F: -17.1 ± 0.6, 33.6 ± 0.6
CS(=O)(=O)CN=C=O.P → CS(=O)(=O)C/N=C/OP: -7.2 ± 0.6, 65.6 ± 0.6
CC(=O)O.COC(=O)CN=C=O → COC(=O)C/N=C(\O)OC(C)=O: 4.3 ± 0.8, 18.8 ± 0.8
NO.O=C=NCC(F)(F)F → NOC(=O)NCC(F)(F)F: -25.3 ± 0.7, 30.3 ± 0.7
N#CCN=C=O.S → O=C=NC[C]NS: 41.4 ± 0.5, 59.3 ± 0.5
O=C=NCC1CO1.S → O/C(S)=N/CC1CO1: -1.5 ± 0.6, 39.8 ± 0.6
C#CCN=C=O.CCO → C=C(CN=C=O)OCC: -38.6 ± 0.6, 45.9 ± 0.6
C1=CCC=C1.CS(=O)(=O)CN=C=O → C=S(=O)(CN=C=O)OC1C=CCC1: 33.2 ± 0.9, 59.4 ± 0.9
C=CC(=N)CO.CC1=COSC1 → CC1=CSO[C@@H]1[C@H](C)C(=N)CO: -24.3 ± 0.8, 36.6 ± 2.2
CO.O=C=NCCl → CO/C(O)=N/CCl: -10.3 ± 0.5, 36.9 ± 0.5
F.O=C=NCCCl → O/C(F)=N/CCCl: 2.3 ± 0.5, 39.0 ± 0.5
CC(=O)N1ON=C1O.NC1=CNO1 → CC(=O)N1ON[C@@]1(O)[C@]1(N)C=NO1: -26.6 ± 0.9, 22.3 ± 0.9